[3,3] sigmatropic shift, calculated reaction energy (gas phase, electronic energies; closed-shell steps only; from a machine-learned potential)

(reaction energy; kcal/mol)
C=CCCC(=S)C#N>>C=CCSC(=C)C#N  0.0 ± 0.6
CCN(C=N)CN=C=N>>C=NC(=N)N/C=N\CC  +1.4 ± 0.6
C=CCC(O)C(=O)CO>>C=CCO/C(=C/O)CO  +27.7 ± 0.4
C=CC1(O)C(=C=O)N1CO>>O=C1CC=C(O)/C1=N\CO  -53.4 ± 0.7
C=NON1CC(NC)C=C1O>>CN[C@H]1CN=C(O)[C@@H]1CN=O  -38.2 ± 0.8
C=C(F)CN/C(F)=C\F>>C=C(F)CC(F)C(=N)F  -21.5 ± 0.6